Isomers by computed energy, kcal/mol (gas phase, electronic energies; best shapes found; from a machine-learned potential, ±0.6 kcal/mol)

COC(N)(F)CC(=N)CS < C=C(CS)NC(N)(F)OC < COC(N)(F)/C=C(/N)CS
0.0, 6.5, 7.2

CCC1CC(=N)CCN1 < C[C@H]1NCCC(=N)[C@H]1C < C[C@H]1C=NCC[C@]1(C)N < C[C@H]1[C@H]2C[C@]1(N)CCN2 < CCN[C@@H]1CC(=N)[C@H]1C
0.0, 0.8, 1.3, 16.2, 23.6